Isomers by computed energy, kJ/mol (electronic energies, gas phase; best shapes found; ±2 kJ/mol)

COC/[NH+]=C(\C)CCl < C=C(CCl)[NH2+]COC < C[OH+]C/N=C(\C)CCl
0, 58, 119